Calculated reactions (gas phase, no zero-point energy; relative to separate molecules; products in contact; from a machine-learned potential)

SC[CH:1]=[CH2:2].[O+](=[O:3])[O-:4] → SC[CH:1]1[CH2:2][O:3]O[O:4]1 ([3+2] cycloaddition): formed C1–O4, C2–O3; reaction energy -2.47 ± 0.08 eV   Ea = 0.18 ± 0.07 eV

C=CC[SH:1].[O:2]=[O+:3][O-:4] → C=CC[S+:1]=[O:2].[O-:3][OH:4] (exchange): broken S1–H5, O2–O3; formed S1–O2, H5–O4; reaction energy -1.95 ± 0.09 eV   Ea = 0.40 ± 0.02 eV

C=C[CH2:1]S.[O+](=[O:2])[O-:3] → C=C[CH:1](S)[O:2]O[OH:3] (addition): broken C1–H4; formed C1–O2, H4–O3; reaction energy -1.93 ± 0.08 eV   Ea = 0.76 ± 0.12 eV